Computed reactions and their energies (electronic energies, gas phase; reactants and products apart; closed-shell steps only; from a machine-learned potential, ±0.8 kcal/mol)

# CS/C=C(/N)Br.PCC/C=C/S

| product | reaction energy (kcal/mol) | kind |
|---|---|---|
| CSCC(=N)Br.PCC/C=C/S | -8.1 |  |
| CSCC(N)(Br)S/C=C/CCP | -23.1 | addition |

# BCC(C)(C)O[C@H](C)[C@@H](C)N

| product | reaction energy (kcal/mol) | kind |
|---|---|---|
| BCC(C)(C)O.C=CC(C)N | +17.1 |  |
| BCC(C)(C)OCC.CC=N | +21.0 |  |

# OC1CBCO1

| product | reaction energy (kcal/mol) | kind |
|---|---|---|
| C=COCBO | -19.8 |  |
| O=CCBCO | +8.1 |  |
| B1C=COC1.O | +4.0 | loss of water |
| O/C=C/BCO | +7.3 |  |
| O=C1CBCO1.[H][H] | +11.8 | loss of hydrogen |

# N/C=C\NO.O=NCC(S)S

| product | reaction energy (kcal/mol) | kind |
|---|---|---|
| N=CC(NO)N(O)CC(S)S | -27.3 | addition |
| NC(CNO)O/N=C/C(S)S | -34.9 | addition |
| N=CC(NO)ONCC(S)S | -25.4 | addition |
| NC[C@H](NO)S[C@H](S)CN=O | -21.2 | addition |

# CC(=S)C(=O)C(C)(C)Cl

| product | reaction energy (kcal/mol) | kind |
|---|---|---|
| C=C1SC1(O)C(C)(C)Cl | +15.5 |  |
| C=C(C)C(=O)C(C)=S.Cl | +16.8 | loss of hydrogen chloride |
| C=C(S)C(=O)C(C)(C)Cl | +2.5 | [1,3] hydrogen shift |

# C/N=C(/F)C#N.O=C(S)C(O)F

| product | reaction energy (kcal/mol) | kind |
|---|---|---|
| C/N=C(/F)C(=N)OC(=S)C(O)F | +2.2 | addition |
| C/N=C(/F)C(=N)O/C(S)=C(\O)F | +11.0 | addition |
| C=N[C@](F)(C#N)[C@@](O)(S)[C@@H](O)F | -3.1 | addition |